Calculated barriers (gas phase, no zero-point energy; relative to separate molecules; closed-shell steps only; from a machine-learned potential)

**C=[N+]=[N-].COCC(F)(F)F**

| product | barrier (kcal/mol) | kind |
|---|---|---|
| N#N.[CH2-][O+](C)CC(F)(F)F | 29.1 ± 0.7 | substitution at carbon |
| C/N=N\COCC(F)(F)F | 46.4 ± 0.7 | addition |
| C=NNC(OC)C(F)(F)F | 52.7 ± 0.7 | addition |
| COC(CN=N)C(F)(F)F | 57.4 ± 0.7 | addition |
| C=NNCOCC(F)(F)F | 58.6 ± 0.8 | addition |
| C#[N+][NH-].COCC(F)(F)F | 71.6 ± 0.7 | hydrogen shift, carried by another molecule |
| C=NN(CC(F)(F)F)OC | 85.7 ± 0.8 |  |

* * *

**COC.[SiH4]**

| product | barrier (kcal/mol) | kind |
|---|---|---|
| C.CO[SiH3] | 67.9 ± 0.3 |  |
| COC[SiH3].[H][H] | 77.9 ± 0.3 |  |

* * *

**C=CC(=O)F.OCC(O)(O)Cl**

| product | barrier (kcal/mol) | kind |
|---|---|---|
| C=CC(=O)OC(O)(Cl)CO.F | 39.6 ± 0.8 |  |
| C=C[C@@](O)(F)O[C@](O)(Cl)CO | 46.7 ± 0.8 | addition |
| O=C(F)CCOC(O)(Cl)CO | 50.3 ± 0.8 | addition |
| C[C@@H](O[C@](O)(Cl)CO)C(=O)F | 55.6 ± 0.8 | addition |

* * *

**C=CC=C.COCc1ccc(F)cc1**

| product | barrier (kcal/mol) | kind |
|---|---|---|
| C=C[C@@H]1C[C@]2(F)C=C[C@@]1(COC)C=C2 | 35.8 ± 1.0 | [4+2] cycloaddition |
| COCC1=C[C@@H]2CC=CC[C@]2(F)C=C1 | 37.8 ± 1.0 | [4+2] cycloaddition |

* * *

**C=[N+]=[N-].COCF**

| product | barrier (kcal/mol) | kind |
|---|---|---|
| N#N.[CH2-][O+](C)CF | 30.6 ± 0.5 | substitution at carbon |
| C=NNCOCF | 56.1 ± 0.5 | addition |
| COC(F)CN=N | 60.3 ± 0.5 | addition |

* * *

**C=CC(=C)C.COCCCO**

| product | barrier (kcal/mol) | kind |
|---|---|---|
| C=C(C)CCOCCCOC | 54.5 ± 0.5 | addition |
| C=CC(C)(C)COCCCO | 78.0 ± 0.5 |  |